Easiest reactions found, calculated (gas phase, no zero-point energy; closed-shell steps only; machine-learned potential, ±0.4 kcal/mol)

Reactions of C=C1B2C=C21

| product | reaction energy (kcal/mol) | barrier (kcal/mol) |
|---|---|---|
| C#CB1C=C1 | -26.6 | 70.9 |